Lowest calculated barriers found (electronic energies, gas phase; reactants and products apart; closed-shell steps only; from a machine-learned potential)

Reactions of BC(=C)O.NC1(Cl)C=N1
→ C=C(O)BCl.NC1=NC1: reaction energy -2.01 ± 0.03 eV, barrier 0.18 ± 0.03 eV

Reactions of C=C(N)/C(=C\N)COC
→ COC/C(C=N)=C(/C)N: reaction energy -0.19 ± 0.03 eV, barrier 0.96 ± 0.03 eV  ([1,5] hydrogen shift)
→ COCC1=C(N)CC1N: reaction energy 0.48 ± 0.03 eV, barrier 2.32 ± 0.03 eV  (ring closure (ring of 4))
→ COC/C(=C/N)C(C)=N: reaction energy -0.35 ± 0.03 eV, barrier 2.67 ± 0.03 eV  ([1,3] hydrogen shift)
→ CO[C@H]1/C(=C(\C)N)[C@H]1N: reaction energy 1.04 ± 0.03 eV, barrier 3.06 ± 0.09 eV

Reactions of C=C(C)/N=C1\OCC1F
→ CC1=NC(=O)C(F)CC1: reaction energy -1.74 ± 0.03 eV, barrier 2.12 ± 0.09 eV  ([1,5] shift of a group)
→ C=C(C)N=C=O.C=CF: reaction energy -0.42 ± 0.03 eV, barrier 2.49 ± 0.03 eV  (retro-[2+2] cycloaddition)
→ C=C(C)N=C=C(F)CO: reaction energy 0.62 ± 0.03 eV, barrier 3.51 ± 0.03 eV

Reactions of CC(=N)C(=O)C(C)C#CN=O
→ CC1=N[C@H](C#[N+][O-])[C@@H](C)C1=O: reaction energy -1.97 ± 0.03 eV, barrier 1.35 ± 0.09 eV
→ CC=C=C(N=O)NC(C)=C=O: reaction energy 0.21 ± 0.03 eV, barrier 1.91 ± 0.04 eV  ([3,3] sigmatropic shift)
→ CC(=N)C(=O)C(C)=C=C=NO: reaction energy -0.58 ± 0.03 eV, barrier 2.54 ± 0.03 eV  ([1,5] hydrogen shift)
→ CC(=N)C(=O)C1CC1=C=NO: reaction energy -0.29 ± 0.03 eV, barrier 2.96 ± 0.03 eV

Reactions of C#CC(Br)=C=C.O/C=C\NO
→ C=C=C(Br)C(=C)C(O)/C=N/O: reaction energy -2.25 ± 0.03 eV, barrier 1.09 ± 0.03 eV  (addition)

Reactions of COC/C=C/Br
→ C=CCBr.C=O: reaction energy 0.33 ± 0.02 eV, barrier 2.19 ± 0.02 eV  (loss of formaldehyde)
→ Br.C#CCOC: reaction energy 1.40 ± 0.02 eV, barrier 3.19 ± 0.02 eV  (loss of hydrogen bromide)
→ C=C=CBr.CO: reaction energy 1.23 ± 0.02 eV, barrier 3.29 ± 0.02 eV  (loss of methanol)
→ C.O=C/C=C/Br: reaction energy -0.16 ± 0.02 eV, barrier 3.91 ± 0.09 eV  (loss of methane)

Reactions of O=C/C=C\Br
→ BrC1C=CO1: reaction energy 1.10 ± 0.02 eV, barrier 2.55 ± 0.02 eV  (ring closure (ring of 4))
→ Br.C#C.[C-]#[O+]: reaction energy 1.48 ± 0.02 eV, barrier 2.89 ± 0.02 eV
→ OC=C=CBr: reaction energy 0.99 ± 0.02 eV, barrier 2.95 ± 0.02 eV  ([1,3] hydrogen shift)
→ Br[C@H]1[C@@H]2O[C@H]12: reaction energy 2.44 ± 0.02 eV, barrier 3.44 ± 0.02 eV
→ C=CBr.[C-]#[O+]: reaction energy 0.06 ± 0.02 eV, barrier 3.77 ± 0.02 eV  (loss of carbon monoxide)
→ C=C(Br)C=O: reaction energy -0.03 ± 0.02 eV, barrier 4.26 ± 0.02 eV

Reactions of CN1CSC1=O
→ C=NC.O=C=S: reaction energy 0.31 ± 0.02 eV, barrier 1.60 ± 0.02 eV  (retro-[2+2] cycloaddition)
→ C=S.CN=C=O: reaction energy 1.11 ± 0.02 eV, barrier 2.16 ± 0.02 eV  (retro-[2+2] cycloaddition)